Easiest reactions found, calculated (gas phase, electronic energies; reactants and products apart; from a machine-learned potential)

# N#CC/C=C\O.P
  N#CCCC(O)P   Ea = 200 ± 2 kJ/mol; ΔE -87 ± 2 kJ/mol  (addition)
  N#CCC(P)CO   Ea = 224 ± 2 kJ/mol; ΔE -86 ± 2 kJ/mol  (addition)

# C=CC=C.O/C=C/C1CC1
  O[C@@H]1CC=CC[C@H]1C1CC1   Ea = 102 ± 2 kJ/mol; ΔE -183 ± 2 kJ/mol  ([4+2] cycloaddition)
  C=C[C@@H](C)[C@@H](C=O)C1CC1   Ea = 109 ± 2 kJ/mol; ΔE -122 ± 2 kJ/mol  (addition)
  C=CCCC(C=O)C1CC1   Ea = 127 ± 2 kJ/mol; ΔE -121 ± 2 kJ/mol  (addition)
  C=C[C@@H](C)[C@H](C=O)C1CC1   Ea = 129 ± 2 kJ/mol; ΔE -120 ± 2 kJ/mol  (addition)

# C#CC/C=C/O.P
  C#CCCC(O)P   Ea = 190 ± 9 kJ/mol; ΔE -88 ± 2 kJ/mol  (addition)
  C=C(P)C/C=C/O   Ea = 204 ± 2 kJ/mol; ΔE -159 ± 2 kJ/mol  (addition)
  O/C=C/C/C=C\P   Ea = 253 ± 9 kJ/mol; ΔE -150 ± 2 kJ/mol  (addition)

# CCCOCC(O)S
  CCCOCC=S.O   Ea = 164 ± 2 kJ/mol; ΔE 62 ± 2 kJ/mol  (loss of water)
  CCCOCC=O.S   Ea = 209 ± 2 kJ/mol; ΔE 58 ± 2 kJ/mol  (loss of hydrogen sulfide)
  CCCO/C=C\O.S   Ea = 258 ± 2 kJ/mol; ΔE 75 ± 2 kJ/mol  (loss of hydrogen sulfide)
  CCCOC(O)CS   Ea = 293 ± 3 kJ/mol; ΔE -40 ± 2 kJ/mol
  C=C(O)S.CCCO   Ea = 305 ± 2 kJ/mol; ΔE 59 ± 2 kJ/mol
  CCCOC.OC=S   Ea = 325 ± 2 kJ/mol; ΔE 52 ± 2 kJ/mol